Isomers, calculated energies in kJ/mol (gas phase, electronic energies; best shapes found; ±2 kJ/mol)

| isomer | energy |
|---|---|
| CC(C)(N)CC=S | 0 |
| CC(C)(C=S)CN | 6 |
| CC(C)=CCSN | 23 |
| CC1(C)CC1SN | 51 |

| isomer | energy |
|---|---|
| CO[C@@]1([C@H](C)F)CCC(C)=N1 | 0 |
| C=C(F)[C@@]1(OC)CC[C@H](C)N1 | 70 |
| CO/C(CCC(C)=N)=C(/C)F | 98 |
| C=C(N)CC/C(OC)=C(\C)F | 112 |
| C[OH+][C-]1CCC(=N)CC1(C)F | 317 |

| isomer | energy |
|---|---|
| C=CC1=NCC(O)=C1 | 0 |
| C=CC(C=C=O)N=C | 117 |
| C=N[C@@H]1C(=C=O)[C@H]1C | 157 |
| C=CC1C(=C=O)N1C | 228 |
| C=CC(C#CO)N=C | 245 |

| isomer | energy |
|---|---|
| C/[N+]([O-])=C/C(Cl)C=O | 0 |
| C/[N+]([O-])=C/C(Cl)=C\O | 34 |
| CN1C=C(Cl)COO1 | 202 |

| isomer | energy |
|---|---|
| C#CC1(C)CCCS1 | 0 |
| CC1=C=CSCCC1 | 27 |
| C=C=C(C)CCC=S | 59 |
| C#CC(=C)CCCS | 70 |
| C#CC(C)(S)CC=C | 80 |
| CC12C=C1SCCC2 | 88 |

| isomer | energy |
|---|---|
| C=CC(=C)C(=O)/C=C/C(N)Br | 0 |
| C=C=CC[C@@H](C=C=O)[C@@H](N)Br | 69 |
| C=C[C@@]1(C)C(=O)[C@H]1/C=C(\N)Br | 96 |